Calculated relative energies of isomers, kcal/mol (electronic energies, gas phase; best shapes found; ±0.6 kcal/mol)

| isomer | energy |
|---|---|
| CC(=N)C(O)F | 0.0 |
| CN/C(O)=C/F | 21.4 |
| C/C(=C/F)NO | 49.6 |
| C[C@H]1[C@H](F)N1O | 59.2 |

---

| isomer | energy |
|---|---|
| NC1=CCC(N)OC1=O | 0.0 |
| N=CC/C=C(/N)C(=O)O | 12.2 |
| N=C(O)/C(N)=C\CC=O | 20.3 |
| NC1=CC[C@H]2N[C@]1(O)O2 | 31.4 |

---

| isomer | energy |
|---|---|
| F[C@H]1NN[C@@H]1Cl | 0.0 |
| FC(Cl)C1NN1 | 1.8 |
| [NH-]/[NH+]=C/C(F)Cl | 9.0 |
| FC(Cl)[C-]1N[NH2+]1 | 50.2 |

---

| isomer | energy |
|---|---|
| O=c1[nH]ccs1 | 0.0 |
| Oc1nccs1 | 7.9 |
| O=C=N/C=C\S | 19.7 |
| C=C=NC(O)=S | 42.9 |

---

| isomer | energy |
|---|---|
| CSCC1=C=CC(=O)C1O | 0.0 |
| CSCC1=C[C@]2(O)O[C][C@H]12 | 31.9 |
| CSC[C@]12[C@@H](O)[C@]34O[C@]13[C@H]24 | 74.5 |

---

| isomer | energy |
|---|---|
| CC(=O)OC/C=C\N | 0.0 |
| CC(=O)OCCC=N | 1.8 |
| CC(=O)N/C=C\CO | 2.2 |
| CC1(O)NC=CCO1 | 9.8 |
| C/C(O)=N\C=C/CO | 15.1 |
| C/C(O)=N/C=C\CO | 16.2 |